Isomers by computed energy, kcal/mol (gas phase, no zero-point energy; best shapes found; from a machine-learned potential)

isomer,energy
C=CB1CC(O)O1,0.0
O=C1CBCCO1,7.9 ± 0.5
CC1BCC(=O)O1,9.4 ± 0.5
C=CBCC(=O)O,10.6 ± 0.5
C=CBC=C(O)O,22.0 ± 0.5

isomer,energy
O/N=C/CBr,0.0
[O-]/[NH+]=C/CBr,12.3 ± 0.4
O=NCCBr,16.1 ± 0.4
C=[N+]([O-])CBr,17.6 ± 0.4

isomer,energy
C=CC1=[PH]=N1,0.0
C=C1P=C1N,1.4 ± 0.4
N=C=C1CP1,10.2 ± 0.4
C=C1PC1=N,15.4 ± 0.4
C=C=C1NP1,24.3 ± 0.4
C=C=[PH]=C=N,47.8 ± 0.4

isomer,energy
N#CCCB1C=CC=CO1,0.0
C1=NB(c2ccco2)CC1,23.1 ± 0.7
B1CCC(c2ccco2)=N1,31.3 ± 0.7
N#CCCBc1ccco1,40.4 ± 0.7
N#CCCBC=C=CC=O,71.9 ± 0.8